Isomers, calculated energies in kcal/mol (gas phase, electronic energies; best shapes found; ±0.7 kcal/mol)

| isomer | energy |
|---|---|
| C=C1C[C@@H]2NC[C@]2(O)C1 | 0.0 |
| C=N/C=C(/O)CC(=C)C | 3.1 |
| C=C(C)CC1(O)C=NC1 | 14.1 |

| isomer | energy |
|---|---|
| O=C1C[C@@H]2CC[C@H]1C2(F)F | 0.0 |
| O=C1C=CCC(C(F)F)C1 | 6.2 |
| OC1=CC=CC(C(F)F)C1 | 16.2 |
| O=C1[C@H]2[C@@H](C(F)F)CC[C@@H]12 | 37.1 |
| C=CCC(C=C=O)C(F)F | 37.2 |
| C=CCC(=O)CC=C(F)F | 38.0 |
| OC1=C=CCC(C(F)F)C1 | 57.6 |